Calculated reactions, lowest barriers found (gas phase, no zero-point energy; reactants and products apart; closed-shell steps only; machine-learned potential)

# N=C=NC(=C=O)CF
→ N=C1N=C(CF)C1=O: activation energy 36.3 ± 0.6 kcal/mol, ΔE +3.8 ± 0.6 kcal/mol  (ring closure (ring of 4))
→ C=C(N=C=N)C(=O)F: activation energy 44.5 ± 0.6 kcal/mol, ΔE -26.7 ± 0.6 kcal/mol  ([1,3] shift of a group)
→ N#CN.O=C=C=CF: activation energy 61.9 ± 0.6 kcal/mol, ΔE +19.2 ± 0.6 kcal/mol

---

# CC(/C=C\O)C1=CC1
→ C[C@@H]1[C@H](C=O)C12CC2: activation energy 30.2 ± 0.4 kcal/mol, ΔE -20.3 ± 0.3 kcal/mol
→ C[C@@H]1[C@@H](C=O)C12CC2: activation energy 30.5 ± 0.4 kcal/mol, ΔE -21.9 ± 0.3 kcal/mol
→ CC(CC=O)C1=CC1: activation energy 66.7 ± 0.3 kcal/mol, ΔE -7.3 ± 0.3 kcal/mol  ([1,3] hydrogen shift)
→ C[C@@H]1[C@H](CO)C12C=C2: activation energy 67.1 ± 0.5 kcal/mol, ΔE +20.9 ± 0.3 kcal/mol
→ C.O=C/C=C\C1=CC1: activation energy 70.3 ± 0.3 kcal/mol, ΔE +10.4 ± 0.3 kcal/mol  (loss of methane)

---

# CC(C)=C(N)C#N
→ CC(C)=C=N.[C-]#[NH+]: activation energy 73.6 ± 0.5 kcal/mol, ΔE +51.6 ± 0.5 kcal/mol
→ CC1(C)N2[C]C21N: activation energy 79.0 ± 0.5 kcal/mol, ΔE +75.1 ± 0.5 kcal/mol
→ C=C(C)C(N)=C=N: activation energy 90.6 ± 0.5 kcal/mol, ΔE +30.6 ± 0.5 kcal/mol  ([1,5] hydrogen shift)

---

# C=COC(=C)C#CC#CC=O
→ C#CC#CC#CC=O.CC=O: activation energy 58.4 ± 0.5 kcal/mol, ΔE +17.0 ± 0.5 kcal/mol  (loss of acetaldehyde)
→ C=COC1=C=C=C=C(C=O)C1: activation energy 64.8 ± 0.5 kcal/mol, ΔE +46.6 ± 0.4 kcal/mol  (ring closure (ring of 6))
→ O=CC#CC1=C=C2CCC1O2: activation energy 77.2 ± 2.0 kcal/mol, ΔE +45.4 ± 0.4 kcal/mol
→ C=COC1=CC1=C=C=CC=O: activation energy 90.9 ± 0.5 kcal/mol, ΔE +23.5 ± 0.4 kcal/mol

---

# C=CC(C)(/C=C/C)CC
→ C/C=C/C(C)=C/C.C=C: activation energy 55.3 ± 0.4 kcal/mol, ΔE +18.7 ± 0.4 kcal/mol  (loss of ethylene)
→ C=C[C@@H]1[C@@H](C)[C@]1(C)CC: activation energy 62.1 ± 0.4 kcal/mol, ΔE +3.6 ± 0.4 kcal/mol
→ C=C.C=C/C=C(/C)CC: activation energy 93.0 ± 0.4 kcal/mol, ΔE +20.9 ± 0.4 kcal/mol  (loss of ethylene)

---

# CSC1=C(C)[SiH2]1
→ C=C=C([SiH3])SC: activation energy 59.6 ± 0.4 kcal/mol, ΔE +3.0 ± 0.4 kcal/mol
→ C[SiH2]C(C)=C=S: activation energy 61.3 ± 0.5 kcal/mol, ΔE -23.4 ± 0.4 kcal/mol
→ CC(=[SiH2])C(C)=S: activation energy 72.1 ± 0.4 kcal/mol, ΔE +1.1 ± 0.4 kcal/mol
→ C.C=C1[SiH2]C1=S: activation energy 76.6 ± 0.5 kcal/mol, ΔE +33.0 ± 0.4 kcal/mol  (loss of methane)

---

# C=C(F)/C(C)=N\CCC
→ C=C.C=NC(C)C(=C)F: activation energy 60.0 ± 0.6 kcal/mol, ΔE +28.7 ± 0.6 kcal/mol  (loss of ethylene)
→ CC/C=N/[C@@]1(C)C[C@@H]1F: activation energy 60.1 ± 2.1 kcal/mol, ΔE +8.2 ± 0.6 kcal/mol
→ C=C(F)C(=C)NCCC: activation energy 62.0 ± 0.6 kcal/mol, ΔE 0.0 ± 0.6 kcal/mol  ([1,3] hydrogen shift)
→ C=N/C(C)=C(/F)CCC: activation energy 69.5 ± 0.6 kcal/mol, ΔE +0.5 ± 0.6 kcal/mol  ([1,5] shift of a group)
→ C#C/C(C)=N\CCC.F: activation energy 74.2 ± 0.6 kcal/mol, ΔE +22.8 ± 0.6 kcal/mol  (loss of hydrogen fluoride)

---

# CC1C=NC1=S.N=C(S)/C=C/N
→ C[C@@H]1C(=S)N2[C@@H](N)C=C(S)N[C@@H]12: activation energy -2.7 ± 0.8 kcal/mol, ΔE -41.5 ± 0.8 kcal/mol  ([4+2] cycloaddition)
→ C[C@@H]1C(=S)N[C@H]1[C@@H](C=N)C(=N)S: activation energy 2.5 ± 0.8 kcal/mol, ΔE -34.7 ± 0.8 kcal/mol  (addition)
→ CC(C=N)C(=S)N/C=C/C(=N)S: activation energy 42.2 ± 0.9 kcal/mol, ΔE -37.7 ± 0.8 kcal/mol